Computed reactions and barriers (gas phase, no zero-point energy; products apart; machine-learned potential)

reactant: O=C1PCC[C@@]1(Cl)[C@@H:1]1[CH:2]=[N:3]1
product: O=C1PCCC1(Cl)[CH2:1][C:2]#[N:3]
bonds: broken C1-N3, C2-H4; formed C1-H4
barrier: 45 ± 2 kcal/mol
reaction energy: -43 ± 1 kcal/mol

reactant: O=[C:1]1[PH:2]CC[C@@:3]1(Cl)[C@H:4]1N=[CH:5]1
product: O=[C:1]=[P:2]CC/[C:3](Cl)=[CH:4]\N=[CH2:5]
bonds: broken C1-C3, P2-H6, C4-C5; formed C5-H6
barrier: 60 ± 2 kcal/mol
reaction energy: -9 ± 1 kcal/mol

reactant: O=C1[C@](Cl)([C@@H]2C=[N:2]2)CC[PH:1]1
product: O=C1C2(Cl)CC[P:1]1[NH+:2]1[CH-]C21
bonds: broken P1-H3; formed P1-N2, N2-H3
barrier: 73 ± 1 kcal/mol
reaction energy: 28 ± 1 kcal/mol

* * *

reactant: CC/C(=N\N)[C:1](C[OH:3])=[S:2]
product: CC/C(=N\N)[C:1]1([SH:2])C[O:3]1
bonds: broken O3-H4; formed C1-O3, S2-H4
barrier: 54 ± 1 kcal/mol
reaction energy: 22 ± 1 kcal/mol

reactant: OCC(=S)/C(=N/[NH2:3])[CH2:2][CH3:1]
product: OCC(=S)C(N=[NH:3])=[CH2:2].[CH4:1]
bonds: broken C1-C2, N3-H4; formed C1-H4
barrier: 76 ± 1 kcal/mol
reaction energy: 33 ± 1 kcal/mol

reactant: CC/C(=N\N)[C:1](=S)[CH2:2][OH:3]
product: CC/C(=N\N)[CH:1]=S.[CH2:2]=[O:3]
bonds: broken C1-C2, O3-H4; formed C1-H4
barrier: 98 ± 1 kcal/mol
reaction energy: 23 ± 1 kcal/mol

* * *

reactant: C/C(=C1\[S:2][CH:3]1P)[SH:1]
product: CC(C(=[S:2])[CH2:3]P)=[S:1]
bonds: broken S1-H4, S2-C3; formed C3-H4
barrier: 36 ± 2 kcal/mol
reaction energy: -9 ± 1 kcal/mol

reactant: P[CH:3]1/C(=C(\S)[CH3:1])[S:2]1
product: P/[CH:3]=C(\C(S)=[CH2:1])[SH:2]
bonds: broken C1-H4, S2-C3; formed S2-H4
barrier: 37 ± 1 kcal/mol
reaction energy: -3 ± 1 kcal/mol

reactant: C/C(S)=C1\[S:1][CH:2]1[PH2:3]
product: C/C(S)=C(\[SH:1])[CH:2]=[PH:3]
bonds: broken S1-C2, P3-H4; formed S1-H4
barrier: 41 ± 1 kcal/mol
reaction energy: -8 ± 1 kcal/mol

reactant: C/C(S)=[C:1]1\[S:2][CH:3]1[PH2:4]
product: C/C(S)=[C:1](\[CH:3]=[S:2])[PH2:4]
bonds: broken C1-S2, C3-P4; formed C1-P4
barrier: 57 ± 2 kcal/mol
reaction energy: -9 ± 1 kcal/mol

* * *

reactant: COC1=C[CH:2]([NH:1]C)[NH:3]C1
product: COC1=C[CH:2]=[N:3]C1.C[NH2:1]
bonds: broken N1-C2, N3-H4; formed N1-H4
barrier: 53 ± 1 kcal/mol
reaction energy: 9 ± 1 kcal/mol

reactant: COC1=C[CH:2]([NH:1]C)[NH:3]C1
product: CO/C(=C/[CH:2]=[N:1]/C)C[NH2:3]
bonds: broken N1-H4, C2-N3; formed N3-H4
barrier: 60 ± 1 kcal/mol
reaction energy: 5 ± 1 kcal/mol

reactant: CN[CH:1]1[CH:2]=C(OC)C[NH:3]1
product: CN/[CH:1]=[N:3]/CC(OC)=[CH2:2]
bonds: broken C1-C2, N3-H4; formed C2-H4
barrier: 71 ± 1 kcal/mol
reaction energy: 3 ± 1 kcal/mol

reactant: CNC1C=C(OC)[CH2:1][NH:2]1
product: CNC1C=C(OC)[CH-:1][NH2+:2]1
bonds: broken C1-H3; formed N2-H3
barrier: 76 ± 1 kcal/mol
reaction energy: 47 ± 1 kcal/mol

reactant: CNC1C=[C:1](OC)[CH2:2][NH:3]1
product: CNC(/C=[CH:1]/OC)[N:3]=[CH2:2]
bonds: broken C1-C2, N3-H4; formed C1-H4
barrier: 89 ± 1 kcal/mol
reaction energy: 17 ± 1 kcal/mol

* * *

reactant: CC#CC1=C(Cl)[CH2:1][N:2]1CN
product: CC#C/C(C(Cl)=[CH2:1])=[N:2]\CN
bonds: broken C1-N2
barrier: 31 ± 1 kcal/mol
reaction energy: -14 ± 1 kcal/mol

reactant: CC#CC1=[C:1](Cl)C[N:2]1[CH2:3][NH2:4]
product: CC#CC1=[N:2]C[CH:1]1Cl.[CH2:3]=[NH:4]
bonds: broken N2-C3, N4-H5; formed C1-H5
barrier: 46 ± 1 kcal/mol
reaction energy: 15 ± 1 kcal/mol

reactant: CC#C[C:1]1=[C:2](Cl)CN1C[NH2:3]
product: CC#C[C@:1]12N(C[C@@H:2]1Cl)C[NH:3]2
bonds: broken N3-H4; formed C1-N3, C2-H4
barrier: 74 ± 1 kcal/mol
reaction energy: 11 ± 1 kcal/mol

* * *

reactant: [SiH3][C@H]1C=CC2=CC=[CH:1][C@@H:2]21
product: [SiH3]C1C=CC2=[C:2]1[CH2:1]C=C2
bonds: broken C2-H3; formed C1-H3
barrier: 25 ± 1 kcal/mol
reaction energy: -8 ± 1 kcal/mol

reactant: [SiH3][C@H]1C=C[C:1]2=CC=C[C@H:2]12
product: [SiH3][C@H]1C=C[C@@H:1]2C=CC=[C:2]12
bonds: broken C2-H3; formed C1-H3
barrier: 27 ± 1 kcal/mol
reaction energy: 2 ± 1 kcal/mol

reactant: [SiH3][C@H:2]1C=CC2=[CH:1]C=C[C@@H]21
product: [SiH3][C:2]1=CC=C2C1C=C[CH2:1]2
bonds: broken C2-H3; formed C1-H3
barrier: 69 ± 1 kcal/mol
reaction energy: -1 ± 1 kcal/mol

* * *

reactant: N#CC[C@@H]1C=CC2=CC=[CH:1][C@@H:2]21
product: N#CCC1C=CC2=[C:2]1[CH2:1]C=C2
bonds: broken C2-H3; formed C1-H3
barrier: 30 ± 1 kcal/mol
reaction energy: -2 ± 1 kcal/mol

reactant: N#CC[C@@H]1C=C[C:1]2=CC=C[C@H:2]12
product: N#CC[C@@H]1C=C[C@@H:1]2C=CC=[C:2]12
bonds: broken C2-H3; formed C1-H3
barrier: 30 ± 1 kcal/mol
reaction energy: 4 ± 1 kcal/mol

reactant: C1=C[C:1]2=CC=[CH:2][C@@H]2[C@@H]1C[C:3]#[N:4]
product: C1=C[C@@:1]23C=C[C@H:2]4[C@@H]2[C@@H]1C[C:3]4=[N:4]3
bonds: formed C1-N4, C2-C3
barrier: 66 ± 1 kcal/mol
reaction energy: 65 ± 1 kcal/mol

reactant: N#CC[C@H]1[C@@H]2C(=CC=[CH:1]2)C=[CH:2]1
product: N#CC[C@H]1[C@@H]2C3=C[C@H:2]1[C@H:1]2C=C3
bonds: formed C1-C2
barrier: 72 ± 1 kcal/mol
reaction energy: 71 ± 1 kcal/mol

* * *

reactant: C1=C[C@@H](Cc2ccccc2)[C@@H:2]2C1=CC=[CH:1]2
product: C1=CC(Cc2ccccc2)[C:2]2=C1C=C[CH2:1]2
bonds: broken C2-H3; formed C1-H3
barrier: 28 ± 1 kcal/mol
reaction energy: -2 ± 1 kcal/mol

* * *

reactant: N#C[C@@H]1C=CC2=CC=[CH:1][C@H:2]21
product: N#CC1C=CC2=[C:2]1[CH2:1]C=C2
bonds: broken C2-H3; formed C1-H3
barrier: 30 ± 1 kcal/mol
reaction energy: -1 ± 1 kcal/mol

* * *

reactant: C1=C[C@H:2]2[C@H]([C@@H]3CO3)C=C[C:1]2=C1
product: C1=C[C@@H:1]2C=C[C@@H]([C@@H]3CO3)[C:2]2=C1
bonds: broken C2-H3; formed C1-H3
barrier: 29 ± 1 kcal/mol
reaction energy: 4 ± 1 kcal/mol

reactant: C1=C[C@@H]2C(=C1)C=C[C@H]2[C@@H:1]1[CH2:2][O:3]1
product: C1=C[C@@H]2C(=C1)C=C[C@H]2[C:1]([CH3:2])=[O:3]
bonds: broken C1-H4, C2-O3; formed C2-H4
barrier: 62 ± 2 kcal/mol
reaction energy: -28 ± 1 kcal/mol

reactant: C1=C[C@@H:2]([C@@H]2CO2)[C@@H]2C=C[CH:1]=C12
product: C1=C[CH2:1]C2=CC=[C:2]([C@@H]3CO3)[C@H]12
bonds: broken C2-H3; formed C1-H3
barrier: 71 ± 1 kcal/mol
reaction energy: 3 ± 1 kcal/mol

* * *

reactant: F[C@H]1C=CC2=CC=[CH:1][C@@H:2]21
product: FC1C=CC2=[C:2]1[CH2:1]C=C2
bonds: broken C2-H3; formed C1-H3
barrier: 32 ± 1 kcal/mol
reaction energy: 3 ± 1 kcal/mol

reactant: F[C@H:2]1C=CC2=[CH:1]C=C[C@@H]21
product: F[C:2]1=CC=C2C1C=C[CH2:1]2
bonds: broken C2-H3; formed C1-H3
barrier: 70 ± 1 kcal/mol
reaction energy: 6 ± 1 kcal/mol

reactant: F[C@@H]1[C@H:1]2C=CC=C2C=[CH:2]1
product: FC1[C:1]2=CC=CC2=C[CH2:2]1
bonds: broken C1-H3; formed C2-H3
barrier: 83 ± 1 kcal/mol
reaction energy: -4 ± 1 kcal/mol

* * *

reactant: CS[C@H]1C=CC2=CC=[CH:1][C@@H:2]21
product: CSC1C=CC2=[C:2]1[CH2:1]C=C2
bonds: broken C2-H3; formed C1-H3
barrier: 29 ± 1 kcal/mol
reaction energy: -3 ± 1 kcal/mol

reactant: C1=C[C@H]2C(=C1)[CH:2]=C[C@@H:1]2[S:3][CH3:4]
product: C1=CC2C(=C1)[CH2:2]C=[CH:1]2.[S:3]=[CH2:4]
bonds: broken C1-S3, C4-H5; formed C2-H5
barrier: 50 ± 1 kcal/mol
reaction energy: 31 ± 1 kcal/mol

reactant: CS[C@H:2]1C=CC2=[CH:1]C=C[C@@H]21
product: CS[C:2]1=CC=C2C1C=C[CH2:1]2
bonds: broken C2-H3; formed C1-H3
barrier: 69 ± 1 kcal/mol
reaction energy: 0 ± 1 kcal/mol

reactant: CS[C@@H]1[C@@H]2C(=CC=[CH:1]2)C=[CH:2]1
product: CS[C@@H]1[C@@H]2C3=C[C@H:2]1[C@H:1]2C=C3
bonds: formed C1-C2
barrier: 71 ± 1 kcal/mol
reaction energy: 70 ± 1 kcal/mol